Calculated start, saddle point and product (gas phase, no zero-point energy; machine-learned potential, ±3 kJ/mol)

C=CCC(NC)(OC)OC=C → C=CC/C(=N/C)OC.CC=O (loss of acetaldehyde)

Reactant (Å):
C -2.41 1.33 1.91
C -1.36 0.51 1.80
C -1.07 -0.30 0.58
C 0.39 -0.19 0.14
N 0.76 1.14 -0.12
C 2.08 1.34 -0.71
O 1.27 -0.63 1.13
C 1.15 -1.98 1.55
O 0.63 -1.12 -0.96
C 0.13 -0.91 -2.20
C -0.70 0.02 -2.67
H -2.59 1.88 2.82
H -3.11 1.46 1.10
H -0.67 0.41 2.62
H -1.27 -1.36 0.76
H -1.73 -0.01 -0.24
H 0.04 1.63 -0.64
H 2.25 2.41 -0.81
H 2.20 0.87 -1.68
H 2.83 0.94 -0.03
H 2.01 -2.17 2.18
H 0.24 -2.13 2.14
H 1.16 -2.66 0.71
H 0.52 -1.67 -2.86
H -0.94 -0.03 -3.72
H -1.15 0.81 -2.10

Transition state (Å), 92 kJ/mol above it:
C -2.10 1.47 2.34
C -1.27 0.45 2.16
C -1.03 -0.20 0.82
C 0.37 0.04 0.37
N 0.63 0.97 -0.50
C 2.02 1.17 -0.90
O 1.39 -0.55 0.98
C 1.17 -1.85 1.54
O -0.03 -1.70 -1.40
C 0.01 -0.99 -2.43
C -0.77 0.17 -2.65
H -2.24 1.91 3.32
H -2.67 1.89 1.52
H -0.71 0.06 3.00
H -1.23 -1.27 0.85
H -1.70 0.23 0.07
H -0.06 0.89 -1.44
H 2.02 1.89 -1.71
H 2.47 0.24 -1.24
H 2.60 1.56 -0.06
H 2.14 -2.18 1.89
H 0.48 -1.80 2.38
H 0.80 -2.51 0.76
H 0.80 -1.18 -3.17
H -0.69 0.65 -3.62
H -1.74 0.22 -2.17

Product (Å), at -28 kJ/mol:
C -1.94 1.58 2.57
C -1.10 0.59 2.26
C -0.89 0.08 0.86
C 0.53 0.26 0.40
N 0.83 1.19 -0.41
C 2.23 1.31 -0.77
O 1.49 -0.54 0.93
C 1.13 -1.81 1.47
O -0.33 -2.09 -1.54
C -0.11 -1.19 -2.32
C -1.15 -0.24 -2.83
H -2.05 1.92 3.59
H -2.53 2.06 1.81
H -0.51 0.14 3.05
H -1.18 -0.97 0.79
H -1.52 0.65 0.17
H -0.86 0.77 -2.52
H 2.32 2.03 -1.58
H 2.67 0.36 -1.08
H 2.82 1.68 0.07
H 2.06 -2.26 1.80
H 0.46 -1.71 2.32
H 0.67 -2.43 0.70
H 0.91 -1.03 -2.70
H -1.15 -0.26 -3.92
H -2.13 -0.49 -2.44

Changing bonds at start, saddle and product (Å; atoms numbered as listed): C4–O9 1.46, 2.51, 3.17; N5–H17 1.01, 1.18, 2.73; C11–H17 2.70, 1.58, 1.09


O=C(F)N1C(O)=C2CN21 → O=C(F)/N=C(\O)C1=NC1 (ring opening)

Reactant (Å):
O 0.78 -1.76 1.81
C 0.28 -1.70 0.73
F -0.05 -2.75 0.01
N -0.05 -0.53 0.12
C 0.50 0.70 0.35
O 1.08 1.09 1.45
C 0.36 1.24 -0.94
N -0.15 -0.24 -1.33
C -1.03 0.91 -1.42
H 1.15 0.32 2.05
H -1.86 0.96 -0.72
H -1.25 1.15 -2.44

Transition state (Å), 38 kJ/mol above it:
O 0.79 -1.70 1.91
C 0.32 -1.72 0.81
F 0.05 -2.83 0.17
N -0.04 -0.60 0.09
C 0.56 0.61 0.30
O 1.20 0.95 1.38
C 0.41 1.25 -0.94
N -0.03 0.02 -1.58
C -1.01 1.11 -1.43
H 1.18 0.19 2.00
H -1.81 0.90 -0.74
H -1.27 1.62 -2.35

Product (Å), at -285 kJ/mol:
O 0.92 -1.31 2.48
C 0.78 -1.87 1.42
F 1.03 -3.16 1.33
N 0.38 -1.37 0.21
C 0.11 -0.10 0.19
O 0.17 0.76 1.19
C -0.33 0.51 -1.06
N -0.56 0.16 -2.25
C -0.77 1.64 -1.84
H 0.47 0.24 1.98
H -1.80 1.97 -1.79
H -0.05 2.34 -2.23

Changing bonds at start, saddle and product (Å; atoms numbered as listed): N4–N8 1.47, 1.78, 3.04


N=C1CC(Br)(CN)CN1 → NCC1(Br)CN=C(N)C1 ([1,3] hydrogen shift)

Reactant (Å):
N -1.50 -0.54 2.52
C -0.65 -0.21 1.63
C -0.76 0.79 0.50
C 0.47 0.49 -0.35
Br 1.17 2.10 -1.23
C 0.19 -0.55 -1.43
N -0.88 -0.13 -2.32
C 1.48 -0.03 0.67
N 0.61 -0.76 1.57
H -2.37 -0.05 2.37
H -0.71 1.80 0.92
H -1.68 0.69 -0.07
H -0.12 -1.46 -0.91
H 1.14 -0.77 -1.94
H -0.56 0.61 -2.93
H -1.17 -0.90 -2.90
H 2.22 -0.68 0.21
H 2.00 0.80 1.16
H 0.96 -1.25 2.37

Transition state (Å), 207 kJ/mol above it:
N -1.17 -0.48 2.70
C -0.57 -0.14 1.58
C -0.77 0.79 0.43
C 0.49 0.50 -0.39
Br 1.21 2.13 -1.22
C 0.23 -0.51 -1.50
N -0.83 -0.06 -2.39
C 1.50 -0.07 0.63
N 0.60 -0.74 1.56
H -2.17 -0.46 2.80
H -0.80 1.82 0.80
H -1.67 0.61 -0.15
H -0.09 -1.43 -1.01
H 1.18 -0.71 -2.01
H -0.51 0.70 -2.96
H -1.10 -0.81 -3.02
H 2.19 -0.77 0.16
H 2.07 0.72 1.11
H 0.07 -1.12 2.73

Product (Å), at -12 kJ/mol:
N -1.23 -0.49 2.58
C -0.30 -0.21 1.61
C -0.61 0.78 0.52
C 0.57 0.52 -0.41
Br 1.19 2.17 -1.28
C 0.23 -0.48 -1.51
N -0.91 -0.06 -2.30
C 1.63 -0.06 0.53
N 0.89 -0.69 1.62
H -2.20 -0.44 2.30
H -0.61 1.79 0.92
H -1.57 0.60 0.02
H -0.03 -1.42 -1.00
H 1.14 -0.67 -2.09
H -0.66 0.75 -2.86
H -1.18 -0.79 -2.95
H 2.26 -0.79 0.03
H 2.28 0.72 0.93
H -1.00 -1.27 3.17

Bond lengths, start to saddle to product (Å; atoms in order): N9–H19 1.01, 1.34, 2.51; N1–H19 2.56, 1.39, 1.01